Computed reactions and their energies (gas phase, electronic energies; reactants and products apart; closed-shell steps only)

**C=C([SiH3])CO/C=C\N**
- C=C([SiH3])CC(N)C=O: reaction energy -68 ± 2 kJ/mol  ([3,3] sigmatropic shift)
- N=C[C@H]1C[C@H]([SiH3])CO1: reaction energy -78 ± 2 kJ/mol
- C=C1COC(CN)[SiH2]1: reaction energy -54 ± 2 kJ/mol

* * *

**CC1CCCN(O)/C1=C(\Cl)Br**
- C[C@H]1CCC[N+]([O-])=C1[C@H](Cl)Br: reaction energy -44 ± 3 kJ/mol  ([1,4] hydrogen shift)
- C[C@H]1CCCN2[C@]1(O)[C@@]2(Cl)Br: reaction energy -106 ± 3 kJ/mol
- C=CC[C@H](C)/C(=N/O)[C@H](Cl)Br: reaction energy 8 ± 3 kJ/mol
- C=CC[C@H](C)/C(=N\O)[C@H](Cl)Br: reaction energy 12 ± 3 kJ/mol
- C[C@H]1CCCN2O[C@@]12[C@H](Cl)Br: reaction energy -7 ± 3 kJ/mol
- CC1CCN(CO)/C1=C(\Cl)Br: reaction energy -138 ± 3 kJ/mol

* * *

**C[C@H](O)[C@@H](C[SiH3])CCl**
- C=C(C[SiH3])C(C)O.Cl: reaction energy 69 ± 2 kJ/mol  (loss of hydrogen chloride)
- C/C=C(/C[SiH3])CCl.O: reaction energy 51 ± 2 kJ/mol  (loss of water)
- CCC(CCl)C[SiH2]O: reaction energy -164 ± 2 kJ/mol
- CC=O.[SiH3]CCCCl: reaction energy 59 ± 2 kJ/mol  (loss of acetaldehyde)
- C.O=CC(C[SiH3])CCl: reaction energy 55 ± 2 kJ/mol  (loss of methane)
- C[C@H]([C@H](C)O)[C@H]([SiH3])Cl: reaction energy 7 ± 2 kJ/mol

* * *

**C=CCO/C=C\CCO**
- C=CCC(C=O)CCO: reaction energy -75 ± 2 kJ/mol  ([3,3] sigmatropic shift)
- C=CC.O=C=CCCO: reaction energy 13 ± 2 kJ/mol  (loss of propene)
- C=CCOCC=C.C=O: reaction energy 98 ± 2 kJ/mol  (loss of formaldehyde)
- C=C/C=C\OCC=C.O: reaction energy 31 ± 2 kJ/mol  (loss of water)
- OCCC1CC=COC1: reaction energy -100 ± 2 kJ/mol

* * *

**CC(C)C(O)=C=C=C=S**
- CC(C)C(=O)C#CC=S: reaction energy -50 ± 3 kJ/mol  ([1,5] hydrogen shift)
- CC(C)C(=O)C=C=C=S: reaction energy -70 ± 3 kJ/mol  ([1,3] hydrogen shift)
- CC(C)C(=O)C1=CC1=S: reaction energy -29 ± 3 kJ/mol
- CC(C)=C(O)C#CC=S: reaction energy -38 ± 3 kJ/mol  ([1,5] hydrogen shift)

* * *

**C#C[C@H]1O[C@@H]1C#CSC**
- C#CC(=O)CC#CSC: reaction energy -101 ± 3 kJ/mol
- C#CC(=O)C=C=CSC: reaction energy -113 ± 3 kJ/mol

* * *

**C=C(OP)OC(C)(F)COC**
- CC(=O)OP.CO/C=C(\C)F: reaction energy -18 ± 3 kJ/mol
- C=C(OP)O/C(C)=C/OC.F: reaction energy 82 ± 3 kJ/mol  (loss of hydrogen fluoride)
- C=C(COC)OC(=C)OP.F: reaction energy 88 ± 3 kJ/mol  (loss of hydrogen fluoride)
- C=C(F)COC.C=C(O)OP: reaction energy 99 ± 3 kJ/mol
- C#COP.COCC(C)(O)F: reaction energy 165 ± 3 kJ/mol
- C=COC(C)(F)COC.O=P: reaction energy 70 ± 3 kJ/mol

* * *

**C=COCC(=C)F**
- C=C(F)CCC=O: reaction energy -84 ± 2 kJ/mol  ([3,3] sigmatropic shift)
- C=C(C)F.C=C=O: reaction energy 2 ± 2 kJ/mol  (loss of ketene)
- C=C(F)[CH-]/[O+]=C\C: reaction energy 158 ± 2 kJ/mol  ([1,4] hydrogen shift)
- C#CCOC=C.F: reaction energy 118 ± 2 kJ/mol  (loss of hydrogen fluoride)
- C=C=COC=C.F: reaction energy 115 ± 2 kJ/mol  (loss of hydrogen fluoride)
- CC1C=C(F)CO1: reaction energy -65 ± 2 kJ/mol

* * *

**C/C(O)=C(/C)C(C)(Cl)Cl**
- CC(=O)/C(C)=C(\C)Cl.Cl: reaction energy 4 ± 3 kJ/mol  (loss of hydrogen chloride)
- C/C(Cl)=C(/C)C(C)(O)Cl: reaction energy -11 ± 3 kJ/mol  ([1,3] shift of a group)
- C=C(O)/C(C)=C(/C)Cl.Cl: reaction energy 60 ± 3 kJ/mol  (loss of hydrogen chloride)
- C=C(Cl)/C(C)=C(\C)O.Cl: reaction energy 50 ± 3 kJ/mol  (loss of hydrogen chloride)
- CC(=O)C(C)C(C)(Cl)Cl: reaction energy -54 ± 3 kJ/mol  ([1,3] hydrogen shift)
- C=C(C(C)=O)C(C)(Cl)Cl.[H][H]: reaction energy 104 ± 3 kJ/mol  (loss of hydrogen)
- C=C=C(C)C(C)(Cl)Cl.O: reaction energy 104 ± 3 kJ/mol  (loss of water)

* * *

**NOC1=CCC(=S)O1**
- NOC(=O)/C=C\C=S: reaction energy -32 ± 2 kJ/mol
- NOC(=O)CC=C=S: reaction energy -15 ± 2 kJ/mol

* * *

**C=C(CF)CO/C=C\N**
- C=C(CF)CC(N)C=O: reaction energy -62 ± 3 kJ/mol  ([3,3] sigmatropic shift)

* * *

**B/C(N)=N/O.BrC#CC1CN1**
- N/C([BH2-]C(Br)=C=C1CN1)=[NH+]\O: reaction energy -103 ± 3 kJ/mol  (addition)
- N/C1=[N+](\O)CNC=C=C(Br)[BH2-]1: reaction energy -219 ± 3 kJ/mol
- B[C@@]1(/C(N)=N/O)[C@H]2CN2[C@H]1Br: reaction energy -151 ± 3 kJ/mol